Calculated reactions (gas phase, no zero-point energy; products apart; closed-shell steps only)

C/C(=N/[CH3:1])[CH:2](C)[CH2:3]CP>>C/C(N=[CH2:1])=[CH:2]\C.PC[CH3:3]
broken C1–H4, C2–C3; formed C3–H4
activation energy 77.2 ± 0.6 kcal/mol; energy change 22.5 ± 0.6 kcal/mol

C/N=[C:1](/C)[CH:2](C)CC[PH2:3]>>C/N=[CH:1]/C.C[CH:2]1CC[PH:3]1
broken C1–C2, P3–H4; formed C1–H4, C2–P3
activation energy 77.7 ± 2.1 kcal/mol; energy change 17.8 ± 0.6 kcal/mol

C/C(=N/[CH3:1])[CH:2](CCP)[CH3:3]>>C/C(N=[CH2:1])=[CH:2]\CCP.[CH4:3]
broken C1–H4, C2–C3; formed C3–H4
activation energy 80.9 ± 0.6 kcal/mol; energy change 20.1 ± 0.6 kcal/mol

C/N=C(/C)C(C)[CH2:1][CH2:2][PH2:3]>>C/N=C(/C)C(C)[CH3:1].[CH2:2]=[PH:3]
broken C1–C2, P3–H4; formed C1–H4
activation energy 89.3 ± 2.1 kcal/mol; energy change 23.9 ± 0.6 kcal/mol